Lowest calculated barriers found (gas phase, no zero-point energy; products apart; closed-shell steps only)

{"reactant": "CC1C=C(OC(N)=O)SC1", "reactions_kj_mol": [{"product": "CC1C=C(O)SC1.N=C=O", "barrier": 215, "reaction_energy": 74, "error": 3, "type": "loss of isocyanic acid"}, {"product": "CC1C=C(OC(=N)O)SC1", "barrier": 223, "reaction_energy": 75, "error": 3, "type": "[1,3] hydrogen shift"}, {"product": "CC(C)=CC(=S)OC(N)=O", "barrier": 288, "reaction_energy": 30, "error": 3}, {"product": "C=C(C)CC(=S)OC(N)=O", "barrier": 294, "reaction_energy": 42, "error": 3}]}

* * *

{"reactant": "C/C=N\\C1NO1", "reactions_kj_mol": [{"product": "C/C=N\\C=[NH+]/[O-]", "barrier": 191, "reaction_energy": -40, "error": 9, "type": "ring opening"}]}

* * *

{"reactant": "N=C=C=C=C1OC1=N", "reactions_kj_mol": [{"product": "N=C=C=C=C([O-])C#[NH+]", "barrier": 56, "reaction_energy": 15, "error": 9, "type": "ring opening"}]}